Loss of hydrogen bromide, calculated (gas phase, no zero-point energy; products apart; closed-shell steps only; from a machine-learned potential)

(reaction energy, barrier; kJ/mol)
- NCC#CC(N)(O)Br → Br.NCC#CC(N)=O: -23 ± 2, 25 ± 2
- C[C@@H]1O[C@](C)(Br)[C@H](C)C1=O → Br.C=C1O[C@@H](C)C(=O)[C@H]1C: 97 ± 3, 129 ± 3
- BrC1C=COC1 → Br.c1ccoc1: 13 ± 2, 131 ± 2
- O=C(Br)C(=O)CO → Br.O=C1COC1=O: 63 ± 2, 138 ± 2
- C[C@@H]1[C@@H](C)C1(O)Br → Br.C[C@H]1C(=O)[C@@H]1C: 94 ± 2, 170 ± 2
- CC(=S)C1(Br)CCCOP1 → Br.CC(=S)C1=CCCOP1: 71 ± 3, 208 ± 9
- C=C[C@@](C)(P)C(=C)[C@@H](C)Br → Br.C=CC(=C)C(C)(P)C=C: 89 ± 3, 213 ± 3
- C[C@@](CF)(CCl)[C@@H](O)SBr → Br.CC(CF)(CCl)C(O)=S: 12 ± 3, 230 ± 3
- BrCCSCC1CC1 → Br.C=CSCC1CC1: 86 ± 2, 255 ± 3
- C=C[C@@](C)(Br)[C@H](Cl)C=S → Br.C=C=C(C)C(Cl)C=S: 121 ± 3, 259 ± 3
- C=C(Br)CO/C=C/N(C)C → Br.C#CCO/C=C/N(C)C: 146 ± 3, 301 ± 3
- CCC(C)(C)OCBr → Br.CC1(C)CCCO1: 10 ± 2, 461 ± 3